Lowest calculated barriers found (gas phase, electronic energies; relative to separate molecules; products apart, ions in contact; closed-shell steps only)

Reactant: C=CC(C)(CS)NO
Product: C/C=C(/C)NO.C=S
Reaction energy: +26 ± 1 kcal/mol
Barrier: 39 ± 1 kcal/mol

Reactant: C=CC(C)(CS)NO
Product: C/C=C(\C)NO.C=S
Reaction energy: +26 ± 1 kcal/mol
Barrier: 43 ± 1 kcal/mol

Reactant: C=CC(C)(CS)NO
Product: C/C=C(\C)CS.N=O
Reaction energy: +29 ± 1 kcal/mol
Barrier: 52 ± 1 kcal/mol

Reactant: C=CC(C)(CS)NO
Product: C[C@H]1SC[C@]1(C)NO
Reaction energy: -6 ± 1 kcal/mol
Barrier: 54 ± 2 kcal/mol

Reactant: C=CC(C)(CS)NO
Product: C=CC(C)=N.C=[SH+].[OH-]
Reaction energy: +66 ± 2 kcal/mol
Barrier: 72 ± 2 kcal/mol

Reactant: C=CC(C)(CS)NO
Product: C=CC(C)NO.C=S
Reaction energy: +29 ± 1 kcal/mol
Barrier: 78 ± 1 kcal/mol

Reactant: C=CC(C)(CS)NO
Product: C/C(=C\CON)CS
Reaction energy: +7 ± 1 kcal/mol
Barrier: 99 ± 2 kcal/mol

Reactant: C=CC(C)(CS)NO
Product: C=CC(C)CS.N=O
Reaction energy: +31 ± 1 kcal/mol
Barrier: 103 ± 1 kcal/mol

Reactant: CC(=O)O.CS(=O)(=O)OCc1ccco1
Product: C=S(=O)(OCc1ccco1)OC(C)(O)O
Reaction energy: +49 ± 1 kcal/mol
Barrier: 51 ± 1 kcal/mol

Reactant: CS(=O)(=O)OC[SiH3].O=CO
Product: CS(=O)(=O)OC[SiH2]OCO
Reaction energy: -30 ± 1 kcal/mol
Barrier: 30 ± 1 kcal/mol

Reactant: CS(=O)(=O)OC[SiH3].O=CO
Product: C=O.CS(=O)(=O)OC[SiH2]O
Reaction energy: -16 ± 1 kcal/mol
Barrier: 39 ± 1 kcal/mol

Reactant: CS(=O)(=O)OC[SiH3].O=CO
Product: C=S(=O)(OC[SiH3])OC(O)O
Reaction energy: +46 ± 1 kcal/mol
Barrier: 49 ± 1 kcal/mol

Reactant: CS(=O)(=O)OC[SiH3].O=CO
Product: CS(=O)(O)(OC=O)OC[SiH3]
Reaction energy: +56 ± 1 kcal/mol
Barrier: 64 ± 1 kcal/mol

Reactant: NC(=O)c1ccnc(O)c1
Product: NC(=O)c1cc[nH]c(=O)c1
Reaction energy: 0 ± 1 kcal/mol
Barrier: 39 ± 1 kcal/mol

Reactant: NC(=O)c1ccnc(O)c1
Product: N=C(O)c1ccnc(O)c1
Reaction energy: +11 ± 1 kcal/mol
Barrier: 51 ± 1 kcal/mol

Reactant: NC(=O)c1ccnc(O)c1
Product: NC(=O)C1=CC=NC(=O)C1
Reaction energy: +24 ± 1 kcal/mol
Barrier: 74 ± 1 kcal/mol

Reactant: NC(=O)c1ccnc(O)c1
Product: N=C=O.Oc1ccccn1
Reaction energy: +17 ± 1 kcal/mol
Barrier: 84 ± 1 kcal/mol

Reactant: O=C(O)CNC1CCC1
Product: OC1(O)CN1C1CCC1
Reaction energy: +34 ± 1 kcal/mol
Barrier: 71 ± 1 kcal/mol

Reactant: O=C(O)CNC1CCC1
Product: C=C(O)O.N=C1CCC1
Reaction energy: +35 ± 1 kcal/mol
Barrier: 72 ± 1 kcal/mol

Reactant: O=C(O)CNC1CCC1
Product: CC/C=C/NCC(=O)O
Reaction energy: -8 ± 1 kcal/mol
Barrier: 73 ± 2 kcal/mol

Reactant: O=C(O)CNC1CCC1
Product: C1=CCC1.NCC(=O)O
Reaction energy: +23 ± 1 kcal/mol
Barrier: 77 ± 1 kcal/mol

Reactant: O=C(O)CNC1CCC1
Product: O.O=C1CN1C1CCC1
Reaction energy: +46 ± 1 kcal/mol
Barrier: 77 ± 1 kcal/mol

Reactant: O=C(O)CNC1CCC1
Product: CNC1CCC1.O=C=O
Reaction energy: -5 ± 1 kcal/mol
Barrier: 79 ± 1 kcal/mol

Reactant: O=C(O)CNC1CCC1
Product: O.O=C=CNC1CCC1
Reaction energy: +41 ± 1 kcal/mol
Barrier: 80 ± 1 kcal/mol

Reactant: O=C(O)CNC1CCC1
Product: CCC/C=N/CC(=O)O
Reaction energy: -11 ± 1 kcal/mol
Barrier: 84 ± 1 kcal/mol

Reactant: CC(C)C(=O)S.OC1CC12CC2
Product: CC(C)[C@](O)(S)O[C@H]1CC12CC2
Reaction energy: -3 ± 1 kcal/mol
Barrier: 46 ± 1 kcal/mol

Reactant: C=C(C)C#CN(CC)OC
Product: C=C(C)C=C=NCC.C=O
Reaction energy: -37 ± 1 kcal/mol
Barrier: 25 ± 1 kcal/mol

Reactant: F[C@H]1C[C@]1(F)N1NS1.NC#CCCBr
Product: N/C(=C\CCBr)N1SN1[C@@]1(F)C[C@@H]1F
Reaction energy: -41 ± 1 kcal/mol
Barrier: 52 ± 1 kcal/mol

Reactant: O=CNCC(=O)O
Product: O=C1CNC(O)O1
Reaction energy: +13 ± 1 kcal/mol
Barrier: 42 ± 1 kcal/mol

Reactant: O=CNCC(=O)O
Product: NCC(=O)OC=O
Reaction energy: +19 ± 1 kcal/mol
Barrier: 46 ± 1 kcal/mol

Reactant: O=CNCC(=O)O
Product: O=C(O)C/N=C/O
Reaction energy: +14 ± 1 kcal/mol
Barrier: 51 ± 1 kcal/mol

Reactant: O=CNCC(=O)O
Product: O=C=O.[CH2-]/[NH+]=C\O
Reaction energy: +53 ± 1 kcal/mol
Barrier: 52 ± 1 kcal/mol

Reactant: O=CNCC(=O)O
Product: OC1=CNC(O)O1
Reaction energy: +39 ± 1 kcal/mol
Barrier: 54 ± 1 kcal/mol

Reactant: O=CNCC(=O)O
Product: O=CNC=C(O)O
Reaction energy: +21 ± 1 kcal/mol
Barrier: 74 ± 1 kcal/mol

Reactant: O=CNCC(=O)O
Product: CNC=O.O=C=O
Reaction energy: -4 ± 1 kcal/mol
Barrier: 78 ± 1 kcal/mol

Reactant: O=CNCC(=O)O
Product: O=C1NCC(O)O1
Reaction energy: +4 ± 1 kcal/mol
Barrier: 83 ± 1 kcal/mol

Reactant: O=CNCC(=O)O
Product: O.O=C=CNC=O
Reaction energy: +43 ± 1 kcal/mol
Barrier: 86 ± 1 kcal/mol

Reactant: O=CNCC(=O)O
Product: O=C=NCC(=O)O.[H][H]
Reaction energy: +27 ± 1 kcal/mol
Barrier: 88 ± 1 kcal/mol

Reactant: C=CO.CS(=O)(=O)OCc1ccccc1
Product: C=S(=O)(OCc1ccccc1)OC(C)O
Reaction energy: +24 ± 1 kcal/mol
Barrier: 53 ± 1 kcal/mol

Reactant: C#CCOS(C)(=O)=O.CCO
Product: CCO/C=C/COS(C)(=O)=O
Reaction energy: -36 ± 1 kcal/mol
Barrier: 47 ± 1 kcal/mol

Reactant: C#CCOS(C)(=O)=O.CCO
Product: C#CCOS(C)(=O)(O)OCC
Reaction energy: +43 ± 1 kcal/mol
Barrier: 47 ± 1 kcal/mol

Reactant: C#CCOS(C)(=O)=O.CCO
Product: C=C(COS(C)(=O)=O)OCC
Reaction energy: -37 ± 1 kcal/mol
Barrier: 47 ± 1 kcal/mol

Reactant: C=C=C(C)N(N)CO
Product: C=C/C(C)=N/N.C=O
Reaction energy: -5 ± 1 kcal/mol
Barrier: 29 ± 1 kcal/mol

Reactant: C=C=C(C)N(N)CO
Product: CC#CC.N/N=C/O
Reaction energy: +5 ± 1 kcal/mol
Barrier: 48 ± 1 kcal/mol